Computed reactions, easiest found (gas phase, no zero-point energy)

CC1[C-]2[S+]3OC23N1N

| product | barrier (kcal/mol) | reaction energy (kcal/mol) | kind |
|---|---|---|---|
| CC1C(=S)C(=O)N1N | 10 ± 2 | -82 ± 1 |  |
| C/C=C1\SO\C1=N/N | 16 ± 1 | -59 ± 1 |  |